Easiest calculated reactions found for COCc1ccccc1, by partner (gas phase, no zero-point energy; relative to separate molecules; from a machine-learned potential, ±0.8 kcal/mol)

| partner | products | barrier (kcal/mol) | reaction energy (kcal/mol) |
|---|---|---|---|
| ozone | COC[C@]12C=CC=C[C@H]1OOO2 | 12 | -24 |
| phosphaethene | COCC1=C[C@H]2C=C[C@@H]1CP2 | 18 | -8 |
| formonitrile oxide | COCC1=C[C@H]2ON=C[C@H]2C=C1 | 21 | -12 |
| nitrone | COC[C@]12C=CC=C[C@H]1CN(C)O2 | 25 | 1 |
| methyl vinyl ether | COC[C@@]12C=C[C@@H](C=C1)C[C@H]2OC | 39 | 4 |
| furan | COC[C@@]12C=C[C@@H](C=C1)[C@H]1OC=C[C@H]12 | 41 | 14 |
| hydrogen bromide | COCC1=CC=CCC1Br | 42 | 10 |